Lowest calculated barriers found (electronic energies, gas phase; relative to separate molecules; products apart, ions in contact; closed-shell steps only; machine-learned potential)

# CNCOCO.COCNC=N

| product | barrier (kJ/mol) | reaction energy (kJ/mol) | kind |
|---|---|---|---|
| CNCO[C@H](O)[C@@H](N)NCOC | 330 ± 4 | -51 ± 4 | addition |
| CNCO.COCNC(=N)CO | 388 ± 4 | -28 ± 4 |  |

# C=C(N)C(CF)NCN

| product | barrier (kJ/mol) | reaction energy (kJ/mol) | kind |
|---|---|---|---|
| C/C(N)=C/CF.N=CN | 204 ± 3 | 2 ± 3 |  |
| C=NC(CF)C(=C)N.N | 220 ± 3 | 46 ± 3 | loss of ammonia |
| C/C(N)=C\CF.N=CN | 244 ± 3 | 9 ± 3 |  |
| C=C(N)C(N)CF.C=N | 267 ± 3 | 76 ± 3 |  |
| C=C(N)C(=C)NCN.F | 274 ± 3 | 18 ± 3 | loss of hydrogen fluoride |
| C=C(N)C([CH-]F)[NH2+]CN | 284 ± 3 | 259 ± 3 | [1,3] hydrogen shift |
| C=C([NH3+])[C-](CF)NCN | 326 ± 3 | 199 ± 3 | [1,3] hydrogen shift |

# CO[C@H]1OC=C[C@@H]1F

| product | barrier (kJ/mol) | reaction energy (kJ/mol) | kind |
|---|---|---|---|
| COC(F)/C=C\C=O | 218 ± 3 | 13 ± 2 |  |

# BCOC(C)=C=C

| product | barrier (kJ/mol) | reaction energy (kJ/mol) | kind |
|---|---|---|---|
| [BH2-]=C/[O+]=C(/C)C=C | 127 ± 2 | 24 ± 2 | [1,4] hydrogen shift |
| BC=O.CC#CC | 168 ± 2 | 46 ± 2 |  |
| BC1OC(C)=C1C | 296 ± 2 | -63 ± 2 |  |
| BCO.C=C=C=C | 339 ± 2 | 123 ± 2 |  |

# BCC(=O)CF.C=NC(O)F

| product | barrier (kJ/mol) | reaction energy (kJ/mol) | kind |
|---|---|---|---|
| B/C=C(/CF)OCNC(O)F | 85 ± 3 | -46 ± 3 | addition |
| BC/C(=C/F)OCNC(O)F | 159 ± 3 | -18 ± 3 | addition |
| BCC(F)(CF)OC/N=C/O | 164 ± 3 | -63 ± 3 |  |
| BCC(CF)OC/N=C(/O)F | 175 ± 3 | -44 ± 3 | addition |

# C=CCC1(NN)CCOC1

| product | barrier (kJ/mol) | reaction energy (kJ/mol) | kind |
|---|---|---|---|
| C[C@H]1C[C@@]2(CCOC2)NN1 | 224 ± 3 | -70 ± 3 |  |
| C=CCC(=N)CCOCN | 358 ± 9 | -69 ± 3 |  |
| C=CCC(C=O)(CC)NN | 359 ± 9 | -12 ± 3 |  |
| C=CC/C(COCC)=N/N | 396 ± 3 | 10 ± 3 |  |
| C=CC/C(CCOC)=N\N | 409 ± 3 | 27 ± 3 |  |
| NN[C@]12CCC[C@H]1OCC2 | 433 ± 3 | -88 ± 3 |  |

# C=C(N)N1CC1.CC=C=CN=S

| product | barrier (kJ/mol) | reaction energy (kJ/mol) | kind |
|---|---|---|---|
| CC(/C=C/N=S)CC(=N)N1CC1 | 117 ± 9 | -180 ± 9 | addition |
| C/C=C\C=[N+]=S.C=C([NH-])N1CC1 | 142 ± 9 | -6 ± 9 | hydrogen transfer between molecules |

# C1=COCSN=1.CC(S)(Br)CS

| product | barrier (kJ/mol) | reaction energy (kJ/mol) | kind |
|---|---|---|---|
| C[C@](S)(Br)CS[C@@H]1C=NSCO1 | 27 ± 4 | -242 ± 4 | addition |
| C1=COC[S+]=N1.CC([S-])(Br)CS | 44 ± 9 | -42 ± 9 | hydrogen transfer between molecules |